Computed reactions and barriers (electronic energies, gas phase; products apart; closed-shell steps only; from a machine-learned potential)

CS(=O)(/C=C\[O:1][CH3:2])=[O:3]>>CS(=O)(=CC=[O:1])[O:3][CH3:2]
broken O1-C2; formed C2-O3
ΔE 18.6 ± 0.6 kcal/mol   activation energy 69.4 ± 0.6 kcal/mol

CS(=O)(=O)/C=[CH:1]\[O:2][CH3:3]>>CS(=O)(=O)C=[CH2:1].[O:2]=[CH2:3]
broken C1-O2, C3-H4; formed C1-H4
ΔE 11.9 ± 0.6 kcal/mol   activation energy 77.7 ± 2.1 kcal/mol

FC(F)(F)O/C=[CH:1]\[O:2][CH2:3]Oc1ccccc1>>FC(F)(F)OC=[CH2:1].c1ccc(O[CH:3]=[O:2])cc1
broken C1-O2, C3-H4; formed C1-H4
ΔE -10.0 ± 1.1 kcal/mol   activation energy 73.9 ± 1.1 kcal/mol

CC(=O)[NH:2]/C=[CH:1]/OCN(C)C>>CC(=O)/[N:2]=C/[CH2:1]OCN(C)C
broken N2-H3; formed C1-H3
ΔE 9.1 ± 0.8 kcal/mol   activation energy 79.6 ± 0.8 kcal/mol

C(=C\OC([CH3:1])=[O:2])/OCCc1ccccc1>>C(=C\OC(=[CH2:1])[OH:2])/OCCc1ccccc1
broken C1-H3; formed O2-H3
ΔE 25.8 ± 0.6 kcal/mol   activation energy 74.1 ± 0.6 kcal/mol

C(=[CH2:1])[O:2][CH2:3][CH3:4]>>C([CH3:1])=[O:2].[CH2:3]=[CH2:4]
broken O2-C3, C4-H5; formed C1-H5
ΔE 9.8 ± 0.2 kcal/mol   activation energy 51.2 ± 0.2 kcal/mol

C[CH2:3][O:2]C=[CH2:1]>>C[CH2:3][CH2:1]C=[O:2]
broken O2-C3; formed C1-C3
ΔE -15.8 ± 0.2 kcal/mol   activation energy 74.6 ± 0.2 kcal/mol

CC[O:3][CH:2]=[CH2:1]>>CC[OH:3].[CH:1]#[CH:2]
broken C1-H4, C2-O3; formed O3-H4
ΔE 35.1 ± 0.2 kcal/mol   activation energy 81.9 ± 0.2 kcal/mol

C[CH2:2]OC=[CH2:1]>>C[CH-:2]/[O+]=C/[CH3:1]
broken C2-H3; formed C1-H3
ΔE 47.4 ± 2.0 kcal/mol   activation energy 82.9 ± 0.3 kcal/mol

C(O[CH2:2][CH3:3])=[CH2:1]>>C(=[O+]/[CH2-:2])/[CH2:1][CH3:3]
broken C2-C3; formed C1-C3
ΔE 51.6 ± 0.2 kcal/mol   activation energy 91.0 ± 0.2 kcal/mol

C(O[CH:2]=[CH2:1])[CH3:3]>>C1O[CH:2]([CH3:1])[CH2:3]1
broken C3-H4; formed C1-H4, C2-C3
ΔE 3.6 ± 0.2 kcal/mol   activation energy 99.1 ± 0.2 kcal/mol

N#CCCO/C=C\[CH:1]1C[CH2:2][CH2:3]1>>N#CCCO/C=C\[C:1](C[CH3:2])=[CH2:3]
broken C1-H4, C2-C3; formed C2-H4
ΔE -8.3 ± 0.8 kcal/mol   activation energy 80.6 ± 2.1 kcal/mol

C=CCCO/C=C\[NH:1]C(C)=[O:2]>>C=CCCO/C=C\[N:1]=C(/C)[OH:2]
broken N1-H3; formed O2-H3
ΔE 13.5 ± 0.8 kcal/mol   activation energy 46.4 ± 0.8 kcal/mol

C=C[CH2:4][CH2:3][O:2]/C=[CH:1]\NC(C)=O>>C=C[CH:4]=[CH2:3].CC(=O)N[CH2:1]C=[O:2]
broken O2-C3, C4-H5; formed C1-H5
ΔE 5.8 ± 0.8 kcal/mol   activation energy 48.7 ± 0.8 kcal/mol

C=CCCO/[CH:2]=[CH:1]\[NH:3]C(C)=[O:4]>>C=CCCO[CH:2]1[CH2:1][N:3]=C(C)[O:4]1
broken N3-H5; formed C1-H5, C2-O4
ΔE -1.8 ± 0.8 kcal/mol   activation energy 80.7 ± 0.8 kcal/mol

COC(=O)CO/[CH:1]=C/[SH:2]>>COC(=O)CO[CH2:1]C=[S:2]
broken S2-H3; formed C1-H3
ΔE 1.4 ± 0.6 kcal/mol   activation energy 59.4 ± 0.7 kcal/mol

CN(C)/C=C\O[CH2:1][O:2][CH3:3]>>CN(C)/C=C\O[CH3:1].[O:2]=[CH2:3]
broken C1-O2, C3-H4; formed C1-H4
ΔE 14.2 ± 0.6 kcal/mol   activation energy 76.9 ± 0.6 kcal/mol

CO[CH2:3][O:2]/[CH:1]=C\N(C)C>>CN(C)C=[CH2:1].CO[CH:3]=[O:2]
broken C1-O2, C3-H4; formed C1-H4
ΔE -16.6 ± 0.6 kcal/mol   activation energy 96.1 ± 0.6 kcal/mol

CSCO/[CH:1]=C/[CH2:2][O:3][CH3:4]>>CSCO[CH2:1]C=[CH2:2].[O:3]=[CH2:4]
broken C2-O3, C4-H5; formed C1-H5
ΔE 12.0 ± 0.6 kcal/mol   activation energy 52.2 ± 0.7 kcal/mol

CSCO/[CH:2]=[CH:1]/CO[CH3:3]>>CSCO[CH:2]1[CH2:1]CO[CH2:3]1
broken C3-H4; formed C1-H4, C2-C3
ΔE -16.4 ± 0.6 kcal/mol   activation energy 102.5 ± 0.6 kcal/mol

CO/C=C/c1ccc([NH2:1])[cH:2]c1>>CO/C=C/C1=C[CH2:2]C(=[NH:1])C=C1
broken N1-H3; formed C2-H3
ΔE 28.0 ± 0.8 kcal/mol   activation energy 82.8 ± 0.8 kcal/mol

CC/[CH:1]=C/[O:2][CH2:3]OC>>CC[CH:1](C=[O:2])[CH2:3]OC
broken O2-C3; formed C1-C3
ΔE -12.2 ± 0.3 kcal/mol   activation energy 61.1 ± 0.3 kcal/mol

CC/C=C/O[CH2:1][O:2][CH3:3]>>CC/C=C/O[CH3:1].[O:2]=[CH2:3]
broken C1-O2, C3-H4; formed C1-H4
ΔE 15.0 ± 0.3 kcal/mol   activation energy 81.2 ± 0.3 kcal/mol

CC/C=C/O[CH2:1][O:2][CH3:3]>>CC/C=C/O[CH:1]=[O:2].[CH4:3]
broken C1-H4, O2-C3; formed C3-H4
ΔE -14.2 ± 0.3 kcal/mol   activation energy 90.0 ± 2.0 kcal/mol

CC/[CH:1]=[CH:2]/OCO[CH3:3]>>CC[CH2:1][CH:2]1OCO[CH2:3]1
broken C3-H4; formed C1-H4, C2-C3
ΔE -17.3 ± 0.3 kcal/mol   activation energy 93.9 ± 0.3 kcal/mol